Calculated relative energies of isomers, eV (gas phase, no zero-point energy; best shapes found; ±0.02 eV)

isomer,energy
CC(=C=C=O)/C(=N/N)C(C)C,0.00
CC(C)C(=C=C=C[O-])[N+](C)=N,1.03
CC(C)/C(=C\C#C[O-])[N+](C)=N,1.07
CC(C)C(=C=C=C=O)N(C)N,1.15

isomer,energy
CC1C=CC=NC1=O,0.00
CC1C=CC(=N)C1=O,0.02
NC1=C[C@H]2C[C@H]2C1=O,0.28
CC1=C(O)C(=N)C=C1,0.34
C=CC(C)C(=O)C#N,0.54
C=C/C=C\C(=N)C=O,1.06
C/C(C=O)=C/C=C=N,1.14
C=C/C=C\C(N)=C=O,1.46

isomer,energy
CC1=CC=CCN1OC=O,0.00
CC1(OCO)C=C=CC=N1,1.19
C/C1=C/C=C/C=N\OCO1,1.73
C#C/C=C(\C)OCON=C,2.16
C#C/C=C(/C)OCON=C,2.19
C=C1C=C=CCNOCO1,2.24
CC12C=C=CCN1OCO2,2.35

isomer,energy
C/C=C1\C(=O)C(C)=C[SiH]1C,0.00
CC#CC1=C(C)C[SiH](C)O1,0.10
CC#C[C@H]1O[Si@@H](C)C=C1C,0.29
CC#CC(=O)/C(C)=C\[SiH2]C,1.79
C=C=C=C(O)/C(C)=C\[SiH2]C,2.54

isomer,energy
NC1(S)OCCCO1,0.00
O=COCCCNS,0.12
C[C@H]1CO[C@H](NS)O1,0.36
SNC1OCCCO1,0.49
OCCCO/C=N/S,0.62
C=CCOC(O)NS,0.94
N=COCCCOS,1.01

isomer,energy
CC1=C(C(=O)F)CC1,0.00
C=C1CC/C1=C(/O)F,1.13
CC(=C=C=O)CCF,1.20
CC1=CC/C1=C(\O)F,1.21
CC1=CC/C1=C(/O)F,1.22

isomer,energy
C[C@@](N)(F)[C@@]1(C)CS1,0.00
CCC(=S)C(C)(N)F,0.26
C=C(CS)C(C)(N)F,0.32

isomer,energy
O=C/C=C1/CCC(S)N1,0.00
O=CCC1=NC(S)CC1,0.34
CC/C(CC=O)=N\C=S,0.94
O[C@H]1C[C@@]12CCC(S)=N2,1.00
O=CC[C@H]1CC[C@@H]2SN12,1.13
O=CCC1=[NH+]C([S-])CC1,1.27

isomer,energy
C/C=C/N=C/C=N/N,0.00
C/C=C/N/C=C/N=N,0.30
C=C/C=N/C/C=N/N,0.32
C/C=C/N=C=CNN,1.22

isomer,energy
NSN(C=S)CPF,0.00
NSN(CP)C(F)=S,0.84
NS/N=C(\F)SCP,1.04